Calculated start, saddle point and product (gas phase, electronic energies; ±0.6 kcal/mol)

CC1C=C1C(N)N → CC(N)C=C=CN

Start (Å)
C -0.90 2.44 0.12
C 0.07 1.48 -0.52
C -0.38 0.46 -1.54
C -0.09 -0.00 -0.36
C 0.07 -1.16 0.55
N -0.33 -2.37 -0.15
N 1.42 -1.10 1.12
H -0.96 3.37 -0.44
H -0.60 2.68 1.14
H -1.90 2.01 0.16
H 1.08 1.87 -0.60
H -0.73 0.30 -2.54
H -0.62 -1.03 1.39
H -0.20 -3.18 0.44
H 0.24 -2.50 -0.98
H 2.11 -1.18 0.38
H 1.56 -1.86 1.76

Saddle point (Å), 55.8 kcal/mol above the start
C -0.54 1.89 0.62
C 0.35 1.38 -0.45
C -0.12 0.68 -1.60
C -0.46 -0.63 -1.39
C -0.39 -1.07 0.06
N -0.49 -2.51 0.14
N 0.91 -0.49 0.55
H -0.76 2.93 0.36
H -0.08 1.89 1.61
H -1.50 1.37 0.64
H 1.34 1.83 -0.46
H 0.11 1.05 -2.59
H -1.16 -0.65 0.70
H -0.17 -2.89 1.01
H -0.00 -2.94 -0.64
H 1.63 -0.78 -0.10
H 1.17 -0.83 1.47

Product (Å), -18.6 kcal/mol from the start
C 0.03 2.51 0.48
C 0.63 1.16 0.09
C -0.32 0.42 -0.82
C -0.72 -0.82 -0.63
C -1.14 -2.04 -0.42
N -0.59 -3.21 -0.98
N 0.90 0.39 1.29
H -0.18 3.11 -0.40
H 0.73 3.06 1.11
H -0.88 2.36 1.05
H 1.53 1.36 -0.50
H -0.66 0.97 -1.69
H -2.04 -2.20 0.16
H -0.61 -3.99 -0.34
H 0.35 -3.08 -1.33
H 1.14 -0.56 1.05
H 1.68 0.79 1.80

Changing bonds at start, saddle and product (Å; atoms numbered as listed): C2–C4 1.50, 2.36, 2.50; C5–N7 1.46, 1.50, 3.61; C2–N7 3.33, 2.19, 1.46


C[C@]12N[C@H]1OC(=O)S2 → CC(=S)C=N.O=C=O (loss of carbon dioxide)

Start (Å)
C -0.43 1.74 -0.15
C -0.32 0.25 -0.07
N -0.66 -0.48 1.17
C 0.71 -0.46 0.70
O 1.17 -1.64 0.12
C 0.54 -1.95 -1.05
O 0.77 -2.94 -1.66
S -0.62 -0.70 -1.54
H 0.15 2.12 -0.99
H -1.47 2.04 -0.29
H -0.06 2.20 0.77
H -0.78 0.16 1.94
H 1.49 0.04 1.26

Saddle point (Å), 39.7 kcal/mol above the start
C -0.33 1.87 -0.34
C -0.13 0.39 -0.35
N -0.83 -0.60 1.37
C 0.36 -0.32 0.85
O 1.16 -1.70 0.18
C 0.68 -2.02 -0.95
O 0.82 -2.95 -1.68
S -0.45 -0.60 -1.63
H -0.17 2.28 -1.34
H -1.35 2.09 -0.03
H 0.36 2.33 0.37
H -0.83 -0.46 2.38
H 1.20 0.09 1.40

Product (Å), -13.4 kcal/mol from the start
C -0.26 2.32 -0.41
C -0.08 0.83 -0.41
N -0.25 -1.02 1.15
C -0.02 0.22 0.95
O 1.70 -2.87 -0.38
C 0.63 -3.20 -0.68
O -0.42 -3.58 -0.99
S 0.05 -0.06 -1.75
H -0.29 2.70 -1.42
H -1.18 2.57 0.12
H 0.55 2.79 0.15
H -0.16 -1.23 2.14
H 0.23 0.91 1.76

Bond lengths, start to saddle to product (Å; atoms in order): C2–N3 1.48, 2.11, 2.42; C4–O5 1.39, 1.74, 3.78; C6–S8 1.78, 1.93, 3.37